C#COC with 6 partners: lowest calculated barriers found (gas phase, no zero-point energy; reactants and products apart; closed-shell steps only; from a machine-learned potential, ±0.6 kcal/mol)

| partner | products | barrier (kcal/mol) | reaction energy (kcal/mol) |
|---|---|---|---|
| isoprene | COC1=CCC=C(C)C1 | 24.1 | -71.8 |
| hydrogen cyanide | [C-]#[N+]C(=C)OC | 42.4 | -31.0 |
| nitrone | COC1=CCN(C)O1 | 11.7 | -57.6 |
| boron trifluoride | COC#CB(F)F.F | 39.6 | +19.1 |
| pyridine | COC1=C[C@@H]2C=C[C@H]1C=N2 | 32.0 | -23.8 |
| trimethylphosphine | CO[C]CCP(C)C | 57.9 | -2.7 |